Calculated relative energies of isomers, kJ/mol (electronic energies, gas phase; best shapes found)

N=C1C(=O)OCOC1O  0
N=C(C=O)C(O)OC=O  4 ± 3
O=C(O)C1=COCON1  124 ± 3
O=CC1=NOCOC1O  175 ± 3
O=C=C(C=O)NOCO  231 ± 3
O=C=C1NOCOC1O  256 ± 3
O=C=C1C(O)OC[NH+]1[O-]  338 ± 3
O=COCONC#CO  368 ± 3

CC(=N)C(=N)O  0
CC1NNC1=O  127 ± 2
CC(=C=O)NN  208 ± 2
CC1=C(O)NN1  242 ± 2
CC1[N-][NH+]=C1O  328 ± 2

CSn1cnccc1=O  0
CSC1C=NC=NC1=O  65 ± 3
C=[S+]N1CN=CC=C1[O-]  273 ± 3

CN(CCC=S)C(=O)CO  0
CN1CCC(=S)C1(O)CO  5 ± 3
CN1CC=C(S)C1(O)CO  16 ± 3
CNCCC(=S)C(=O)CO  41 ± 3
CN1CC[C@@]2(S)O[C@@]12CO  64 ± 3
CN1CCC(SO)=C1CO  69 ± 3
CN1CC[C@@]2(S)OC[C@]12O  212 ± 3

COC1C(O)=CCC1(C)C  0
C=C(C)C(OC)C(=O)CC  23 ± 2
C=C(C)C(OC)/C(O)=C\C  64 ± 2

COC(=O)CNN=C=O  0
COC1=CNNC(=O)O1  45 ± 3
COC(=O)NNC=C=O  53 ± 3
COC1=CNN=C(O)O1  100 ± 3

CSC(S)CN=C=O  0
CSC(S)/C=N\C=O  72 ± 2
CS[C@@H](S)[C@H]1NC1=O  143 ± 2
CS[C@H]1S[C@]2(O)N[C@H]12  166 ± 2

C1=CCN=C1  0
C=CC=C=N  94 ± 2
[C]1C=CCN1  146 ± 1
C1=C[C@H]2N[C@@H]12  250 ± 1

CC(=S)[C@@H]1CC[C@H]1Br  0
CC(=S)C(Br)C1CC1  24 ± 2
C/C(=C/C1CC1)SBr  26 ± 2
C/C(S)=C(\Br)C1CC1  33 ± 2
C=C(S)C(Br)C1CC1  36 ± 2

C[C@@H](N)OC[C@@H]1CS1  0
CC(N)O/C=C/CS  3 ± 2
C=C(S)COC(C)N  7 ± 2
CC(N)OC/C=C/S  15 ± 2
CC(N)OC/C=C\S  15 ± 2